Easiest reactions found, calculated (gas phase, no zero-point energy; products apart, ions in contact; closed-shell steps only)

reaction, barrier, reaction energy (kJ/mol)
O=C(C[N+](=O)[O-])Oc1ccccc1>>O=C(/C=[N+](\[O-])O)Oc1ccccc1,248 ± 4,47 ± 4
O=C(C[N+](=O)[O-])Oc1ccccc1>>O=C(/C=[N+](/[O-])O)Oc1ccccc1,250 ± 4,49 ± 4
O=C(C[N+](=O)[O-])Oc1ccccc1>>C=[N+]([O-])OC(=O)Oc1ccccc1,262 ± 4,65 ± 4
O=C(C[N+](=O)[O-])Oc1ccccc1>>O=C1C=[N+]([O-])OC2(C=CC=CC2)O1,266 ± 4,121 ± 4
O=C(C[N+](=O)[O-])Oc1ccccc1>>O=NOCC(=O)Oc1ccccc1,278 ± 4,2 ± 4
O=C(C[N+](=O)[O-])Oc1ccccc1>>C=C=O.O=[N+]=O.[O-]c1ccccc1,374 ± 9,301 ± 9
NCCC(=O)Oc1ccccc1>>NCC=C=O.Oc1ccccc1,305 ± 4,152 ± 4
O=C(CO)Oc1ccccc1>>C=O.Oc1ccccc1.[C-]#[O+],228 ± 2,129 ± 2
O=C(CO)Oc1ccccc1>>O=C1COC2(C=CC=CC2)O1,289 ± 2,80 ± 2
O=C(CO)Oc1ccccc1>>O=C1OC2=CCC=C[C@@H]2[C@H]1O,408 ± 2,64 ± 2
C#CCCC(=O)Oc1ccccc1>>C#CCC=C=O.Oc1ccccc1,308 ± 2,154 ± 2
C#CCCC(=O)Oc1ccccc1>>C1=COC(Oc2ccccc2)=CC1,427 ± 2,-11 ± 2
O=C(CCF)Oc1ccccc1>>C=CC(=O)Oc1ccccc1.F,248 ± 4,51 ± 4
O=C(CCF)Oc1ccccc1>>O=C(O)CCF.c1ccccc#1,321 ± 4,312 ± 4
C=CCCC(=O)Oc1ccccc1>>C=CCOC(=C)Oc1ccccc1,259 ± 2,143 ± 2
C=CCCC(=O)Oc1ccccc1>>OC1(Oc2ccccc2)CC=CC1,295 ± 2,20 ± 2